Addition, calculated reaction energy and barrier (electronic energies, gas phase; relative to separate molecules; closed-shell steps only; from a machine-learned potential)

reaction energy, barrier in eV
- C#CC=C.c1cc[nH]c1 → CC=C=Cc1ccc[nH]1: -1.36 ± 0.03, 2.07 ± 0.03
- C#CN(C)C.CS → [CH-]=C(SC)[NH+](C)C: 0.72 ± 0.02, 1.63 ± 0.02
- C#Cc1ccco1.Cl → C#C[C@H]1C=C[C@H](Cl)O1: 0.18 ± 0.02, 1.52 ± 0.02
- C#CCN.NN → C=C(CN)NN: -1.70 ± 0.02, 2.93 ± 0.02
- C#C.C=CC(=C)OC → C#CCCC(=C)OC: -1.13 ± 0.01, 3.71 ± 0.01
- C#CCN.Oc1ccccc1 → C#CCN[C@@H]1C=C[C@@H](O)C=C1: 0.96 ± 0.03, 2.85 ± 0.03
- C#CSC.c1cc[nH]c1 → C=C(SC)C1C=CN=C1: -0.96 ± 0.03, 2.11 ± 0.03
- C#CCl.CP(C)C → C=C(Cl)CP(C)C: -1.99 ± 0.02, 3.18 ± 0.02
- C#CC(F)(F)F.[SiH4] → C=C([SiH3])C(F)(F)F: -2.22 ± 0.02, 1.77 ± 0.02
- C#C[SiH3].c1cc[nH]c1 → C=C([SiH3])C1C=CN=C1: -0.51 ± 0.02, 2.20 ± 0.02
- C#Cc1ccncc1.F → F/C=C/c1ccncc1: -1.05 ± 0.03, 2.35 ± 0.03
- Br.C#CC#CC → C=C(Br)C#CC: -1.24 ± 0.02, 1.50 ± 0.09
- C#CC(=O)O.F → C#CC(O)(O)F: 0.14 ± 0.02, 1.61 ± 0.02
- C#C[SiH3].CNC → C[NH+](C)/C=[C-]/[SiH3]: 1.00 ± 0.02, 1.08 ± 0.02
- C#CC#CC.c1cc[nH]c1 → C=C=C=C(C)c1cc[nH]c1: -1.35 ± 0.03, 2.48 ± 0.03